Calculated reactions (electronic energies, gas phase; relative to separate molecules; products apart, ions in contact; closed-shell steps only)

CC[CH:1]1CC[CH2:2]N=N1>>CC[C:1]1=NN=[CH:2]CC1.[H:3][H:4]
broken C1–H3, C2–H4; formed H3–H4
energy change 21.9 ± 0.6 kcal/mol, barrier 57.1 ± 0.6 kcal/mol

CC[CH:1]1N=N[CH2:4][CH2:3][CH2:2]1>>CC/[CH:1]=N/N=[CH2:4].[CH2:2]=[CH2:3]
broken C1–C2, C3–C4
energy change 32.0 ± 0.6 kcal/mol, barrier 60.5 ± 0.6 kcal/mol

C1C[CH:3]([CH2:2][CH3:1])N=[N:4]C1>>C1C[CH:3]=N[NH:4]C1.[CH2:1]=[CH2:2]
broken C1–H5, C2–C3; formed N4–H5
energy change 18.8 ± 0.6 kcal/mol, barrier 60.8 ± 0.6 kcal/mol

C[CH2:1][CH:2]1CC[CH2:3]N=N1>>C1C[CH:3]=NN=[CH:2]1.C[CH3:1]
broken C1–C2, C3–H4; formed C1–H4
energy change 14.0 ± 0.6 kcal/mol, barrier 77.2 ± 0.6 kcal/mol

C=CC(C)([NH2:1])[C:2](=S)[Br:3]>>C=CC1(C)[NH:1][C:2]1=S.[BrH:3]
broken N1–H4, C2–Br3; formed N1–C2, Br3–H4
energy change 30.3 ± 0.6 kcal/mol, barrier 41.4 ± 0.7 kcal/mol

CC(N)([CH:2]=[CH2:1])[C:3](Br)=[S:4]>>C[C@]1(N)[C@@H:2]2[CH2:1][S:4][C@:3]12Br
formed C1–S4, C2–C3
energy change 11.9 ± 0.6 kcal/mol, barrier 48.8 ± 2.1 kcal/mol

C[C:2](N)(C=[CH2:1])[C:3](=S)Br>>C/[C:2](N)=C/[CH2:1][C:3](=S)Br
broken C2–C3; formed C1–C3
energy change -8.3 ± 0.6 kcal/mol, barrier 61.6 ± 0.6 kcal/mol

CC(N)(C=[CH2:1])C(Br)=[S:2]>>CC1(N)C=[CH:1][SH+:2][C-]1Br
broken C1–H3; formed C1–S2, S2–H3
energy change 46.6 ± 0.6 kcal/mol, barrier 74.5 ± 2.1 kcal/mol

CC(C(=S)Br)([CH:2]=[CH2:1])[NH2:3]>>C[C@@]1(C(=S)Br)[C@@H:2]([CH3:1])[NH:3]1
broken N3–H4; formed C1–H4, C2–N3
energy change 4.9 ± 0.6 kcal/mol, barrier 79.5 ± 0.6 kcal/mol

CC1=C[SiH2:1][NH:2][N:3](SO)[N:4](C)O1>>CC1=C[SiH2:1][N:4](C)O1.OS[N:3]=[NH:2]
broken Si1–N2, N3–N4; formed Si1–N4
energy change 4.4 ± 0.8 kcal/mol, barrier 33.1 ± 2.1 kcal/mol

CC1=C[SiH2][NH:1][N:2]([S:3]O)N(C)O1>>CC1=C[SiH2][N:1]=[N:2]N(C)O1.O[SH:3]
broken N1–H4, N2–S3; formed S3–H4
energy change 23.2 ± 0.8 kcal/mol, barrier 46.6 ± 0.8 kcal/mol

CO[CH:1](C(O)=[O:3])[SiH3:2]>>CO/[CH:1]=C(\O)[O:3][SiH3:2]
broken C1–Si2; formed Si2–O3
energy change 1.9 ± 0.5 kcal/mol, barrier 33.5 ± 0.5 kcal/mol

CO[CH:1]([SiH3:2])[C:3](=O)[OH:4]>>CO[CH:1]=[C:3]=O.[SiH3:2][OH:4]
broken C1–Si2, C3–O4; formed Si2–O4
energy change 23.9 ± 0.5 kcal/mol, barrier 44.6 ± 0.5 kcal/mol

CO[CH:1]([SiH3])C(O)=[O:2]>>CO[C:1]([SiH3])=C(O)[OH:2]
broken C1–H3; formed O2–H3
energy change 19.8 ± 0.5 kcal/mol, barrier 67.7 ± 0.5 kcal/mol

CO[CH:1]([SiH3])[C:2](=O)[OH:3]>>CO[CH2:1][SiH3].O=[C:2]=[O:3]
broken C1–C2, O3–H4; formed C1–H4
energy change -4.6 ± 0.5 kcal/mol, barrier 73.3 ± 0.5 kcal/mol

CO[CH:1]([SiH3])[C:2](=O)[OH:3]>>CO[C:1]([SiH3])=[C:2]=O.[OH2:3]
broken C1–H4, C2–O3; formed O3–H4
energy change 38.1 ± 0.5 kcal/mol, barrier 73.8 ± 0.5 kcal/mol

C[C@H](O)O[C@H:2](C#[CH:1])[O:3]C=[O:4]>>CC(O)O[CH:2]=C=[CH:1][O:4]C=[O:3]
broken C2–O3; formed C1–O4
energy change 0.6 ± 0.4 kcal/mol, barrier 39.9 ± 0.4 kcal/mol

C[C@H](O)O[C@H:2](C#[CH:1])[O:3][CH:4]=O>>CC(O)O[CH:2]=C=[CH2:1].O=[C:4]=[O:3]
broken C2–O3, C4–H5; formed C1–H5
energy change -18.1 ± 0.4 kcal/mol, barrier 47.7 ± 0.4 kcal/mol

C#C[C@H](OC=O)[O:1][C@H:2](C)[OH:3]>>C#CC(OC=O)[OH:1].C[CH:2]=[O:3]
broken O1–C2, O3–H4; formed O1–H4
energy change 14.9 ± 0.4 kcal/mol, barrier 49.3 ± 0.4 kcal/mol

C#C[C@H](OC=O)[O:1][C@@H:2](O)[CH3:3]>>C#CC(OC=O)[OH:1].O[CH:2]=[CH2:3]
broken O1–C2, C3–H4; formed O1–H4
energy change 24.2 ± 0.4 kcal/mol, barrier 53.0 ± 0.4 kcal/mol

C[C@@H](O[C@@H](OC=O)[C:2]#[CH:1])[OH:3]>>C[C@H]1O[C@@H](OC=O)[C:2](=[CH2:1])[O:3]1
broken O3–H4; formed C1–H4, C2–O3
energy change -27.8 ± 0.5 kcal/mol, barrier 63.5 ± 0.4 kcal/mol

C#C[C@H](OC=O)O[C@H:1]([CH3:2])[OH:3]>>C#CC(OC=O)O[CH:1]=[CH2:2].[OH2:3]
broken C1–O3, C2–H4; formed O3–H4
energy change 23.6 ± 0.4 kcal/mol, barrier 74.0 ± 0.4 kcal/mol

OC([N:3](O)[CH:2]=C=[CH2:1])=[CH2:4]>>O/C(=[N:3]/O)[CH2:4][CH2:1]C#[CH:2]
broken C2–N3; formed C1–C4
energy change -22.4 ± 0.6 kcal/mol, barrier 30.4 ± 0.6 kcal/mol

C=C(N(O)C=[C:2]=[CH2:1])[OH:3]>>C=C1N(O)C=[C:2]([CH3:1])[O:3]1
broken O3–H4; formed C1–H4, C2–O3
energy change -29.1 ± 0.6 kcal/mol, barrier 55.1 ± 0.6 kcal/mol

C1NC2=[PH:1]3N[C:2]123.C[N:3]1C(CF)=[N:4]1>>C/[N:3]=C(/CF)[N-:4][C:2]12CNC1=[PH:1]=[NH+]2
broken P1–C2, N3–N4; formed C2–N4
energy change -34.3 ± 2.3 kcal/mol, barrier 5.9 ± 0.8 kcal/mol

CC1=[N:1][CH:2]([NH2:3])CC12CC2>>CC(C1(C[CH:2]=[NH:3])CC1)=[NH:1]
broken N1–C2, N3–H4; formed N1–H4
energy change 13.6 ± 0.6 kcal/mol, barrier 61.8 ± 0.6 kcal/mol

CC1=N[CH:1](N)C[C:2]12C[CH2:3]2>>CC1=[C:2](C[CH3:3])C[C:1](N)=N1
broken C1–H4, C2–C3; formed C3–H4
energy change -17.4 ± 0.6 kcal/mol, barrier 63.6 ± 0.7 kcal/mol

CC1=NC(N)[CH2:1][C:2]12[CH2:3][CH2:4]2>>CC1=NC(N)[CH2:1][CH2:3][C:2]1=[CH2:4]
broken C1–C2, C3–C4; formed C1–C3
energy change -8.2 ± 0.6 kcal/mol, barrier 86.5 ± 2.2 kcal/mol

CC1=N[CH:1]([NH2:2])[CH2:3]C12CC2>>C/C(=N/[CH:1]=[NH:2])C1([CH3:3])CC1
broken C1–C3, N2–H4; formed C3–H4
energy change 15.4 ± 0.6 kcal/mol, barrier 88.9 ± 0.6 kcal/mol

CC1=[N:1][CH:2](N)[CH2:3]C12CC2>>CC(C1(/[CH:3]=[CH:2]/N)CC1)=[NH:1]
broken N1–C2, C3–H4; formed N1–H4
energy change 15.4 ± 0.6 kcal/mol, barrier 93.0 ± 2.2 kcal/mol

C[C:1]1=[N:2]C([NH2:3])CC12CC2>>C[C@@H:1]1C2(CC2)C[C@@H]2[N:2]1[NH:3]2
broken N3–H4; formed C1–H4, N2–N3
energy change 46.6 ± 0.7 kcal/mol, barrier 95.3 ± 2.1 kcal/mol

CC=C=[C:1]=C([NH2:2])[C:3](CC)=[O:4]>>CC=C=[C:1]1C(=[NH:2])[C:3]1(CC)[OH:4]
broken N2–H5; formed C1–C3, O4–H5
energy change 39.6 ± 0.7 kcal/mol, barrier 48.3 ± 0.7 kcal/mol

CCC(=O)C(=C=C=[CH:1]C)[NH2:2]>>CCC(=O)C(C#C[CH2:1]C)=[NH:2]
broken N2–H3; formed C1–H3
energy change -2.7 ± 0.7 kcal/mol, barrier 54.6 ± 0.7 kcal/mol

C1SN2SC2[PH:3]1.[BH2-]1C(C#[CH:2])=[S+:1]1>>[BH2-]1C(=C=[CH2:2])[S+:1]1[P:3]1CSN2SC21
broken P3–H4; formed S1–P3, C2–H4
energy change -45.0 ± 0.9 kcal/mol, barrier 22.3 ± 2.1 kcal/mol

C(=C1CC1)[O:2][F:1].O=C[S:3]CS>>C(=C1CC1)[O-:2].O=C[S+:3](CS)[F:1]
broken F1–O2; formed F1–S3
energy change -11.3 ± 2.1 kcal/mol, barrier 1.5 ± 2.1 kcal/mol

CN1C[N:1]1C[SH:2]>>CN1C[NH+:1]1C[S-:2]
broken S2–H3; formed N1–H3
energy change 28.6 ± 0.4 kcal/mol, barrier 35.4 ± 0.5 kcal/mol

SC[N:3]1C[N:2]1[CH3:1]>>SC[NH:3]C[N:2]=[CH2:1]
broken C1–H4, N2–N3; formed N3–H4
energy change -27.2 ± 0.4 kcal/mol, barrier 53.2 ± 2.0 kcal/mol